Calculated relative energies of isomers, kcal/mol (electronic energies, gas phase; best shapes found; from a machine-learned potential, ±0.5 kcal/mol)

O=C1CC[SiH](O)N1  0.0
CC[SiH](O)N=C=O  0.8
N=C1CC[SiH](O)O1  6.2
OC1=N[SiH](O)CC1  14.1
OC1=CC[SiH](O)N1  24.3
CCC(=O)N[SiH]=O  34.5
[O-][SiH]1CCC(O)=[NH+]1  41.8
O=C1CC[SiH]([O-])[NH2+]1  43.4

---

C=C1SCC(SC)S1  0.0
CS/C=C/SC(C)=S  9.0
C=C(S)S/C=C\SC  19.6